[3+2] cycloaddition, calculated (electronic energies, gas phase; relative to separate molecules; closed-shell steps only; ±0.5 kcal/mol)

(barrier, reaction energy; kcal/mol)
C=[O+][O-].S=C=S | S=C1OOCS1 | 5.2 | -39.6
C=[O+][O-].S=C=S | S=C1COOS1 | 13.2 | -25.8
C=[N+](C)[O-].S=C=S | CN1CSC(=S)O1 | 16.0 | -10.7
CN=[N+]=[N-].S=C=S | Cn1nnsc1=S | 24.0 | -17.4
C=[N+]=[N-].S=C=S | S=C1N=NCS1 | 24.2 | -9.4
O=[N+]([O-])O.S=C=S | ON1OSC(=S)O1 | 50.1 | 28.2